Isomers, calculated energies in eV (gas phase, electronic energies; best shapes found; from a machine-learned potential, ±0.02 eV)

C/C=C1/C(C)=NOC1C < C=CC(=C\C)/C(C)=N\O < C=C/C(CC)=C(\C)N=O
0.00, 0.77, 1.27

CCC(=C=O)C(=O)F < O=C(F)C1=C(O)CC1 < O=C1CC/C1=C(/O)F < OC1=CC/C1=C(\O)F
0.00, 0.44, 0.82, 1.87

C=C(C)/C(Cl)=C/N < CC(C)=C(Cl)C=N < C=C(C)/C(Cl)=C\N < C/C(=C\Cl)CC=N < CC1=C(Cl)C(N)C1 < C[C@@H]1C[C@H]2N[C@@]12Cl < C/C(Cl)=C1\CC1N < CC1=C(Cl)C([NH3+])[CH-]1
0.00, 0.06, 0.21, 0.22, 0.51, 1.13, 1.16, 3.16

C[C@@H]1C[C@@]12[SiH2]P2Br < C[C@@]12C[C@]1([SiH3])P2Br < CC1=C(P[SiH2]Br)C1 < CC1=C(P([SiH3])Br)C1
0.00, 0.06, 0.13, 0.83